[1,3] hydrogen shift, calculated barrier and reaction energy (electronic energies, gas phase; closed-shell steps only; machine-learned potential, ±0.6 kcal/mol)

(barrier, reaction energy; kcal/mol)
CC(N)CN=C(N)N>>CC(N)CNC(=N)N  49.1  1.7
C=C(N)CC(Cl)OC>>COC(Cl)CC(C)=N  65.8  -3.7
CCC(=S)[C@@]1(C)CC[C@@H](S)C1>>C/C=C(\S)[C@@]1(C)CC[C@@H](S)C1  61.8  2.5
NCC(=O)OCO>>N/C=C(/O)OCO  78.0  29.3
O=C(COS(=O)(=O)O)OC[N+](=O)[O-]>>O=C(COS(=O)(=O)O)O/C=[N+](/[O-])O  74.1  14.9
CP(C)c1ccc(S(C)=O)o1>>[CH2-][S+](O)c1ccc(P(C)C)o1  51.2  28.6
CC(=O)Nc1ccc(C)o1>>CC(=O)/N=C1/CC=C(C)O1  80.4  10.7
CC(=O)COC(=O)CB(O)O>>C=C(O)COC(=O)CB(O)O  77.0  19.2
N#CCOC(=O)CS>>N#CCO/C(O)=C\S  72.0  25.6
O=C(CCF)OCO>>OCO/C(O)=C/CF  72.6  26.2